Lowest calculated barriers found (gas phase, no zero-point energy; relative to separate molecules; products apart, ions in contact; closed-shell steps only)

# CC#CC1CN1.NN

| product | reaction energy (kcal/mol) | barrier (kcal/mol) | kind |
|---|---|---|---|
| C/C=C(/NN)C1CN1 | -36 ± 1 | 60 ± 1 | addition |

* * *

# C#[N+][O-].FC1CN1

| product | reaction energy (kcal/mol) | barrier (kcal/mol) | kind |
|---|---|---|---|
| O/N=C\N1CC1F | -32 ± 1 | 21 ± 1 | addition |
| C1=NC1.O/N=C\F | 0 ± 1 | 40 ± 1 |  |
| O/N=C\[C@H]1N[C@@H]1F | -35 ± 1 | 40 ± 1 | addition |
| N=CCO/N=C\F | -39 ± 1 | 53 ± 1 |  |
| FC1CN1.[C-]#[N+]O | 15 ± 1 | 68 ± 1 | hydrogen shift, carried by another molecule |

* * *

# COC[NH2+]CN

| product | reaction energy (kcal/mol) | barrier (kcal/mol) | kind |
|---|---|---|---|
| C=[NH+]CN.CO | 8 ± 1 | 35 ± 1 | loss of methanol |
| CO/C=[NH+]/CN.[H][H] | 19 ± 1 | 86 ± 1 | loss of hydrogen |
| CO[C][NH2+]CN.[H][H] | 71 ± 1 | 93 ± 1 | loss of hydrogen |

* * *

# C=C/C(C(=S)S)=C(\C)CCC

| product | reaction energy (kcal/mol) | barrier (kcal/mol) | kind |
|---|---|---|---|
| CCCC(C)C1=CCSC1=S | -26 ± 1 | 40 ± 2 |  |
| C=C[C@]1([C@H](C)CCC)SC1=S | 5 ± 1 | 43 ± 1 |  |
| C/C=C(/C(=S)S)[C@]1(C)C[C@@H]1C | 4 ± 1 | 64 ± 1 |  |

* * *

# CC1=CC(F)C1.N#C/N=C\Cl

| product | reaction energy (kcal/mol) | barrier (kcal/mol) | kind |
|---|---|---|---|
| C[C@]12C[C@H](F)[C@H]1N=C=N[C@H]2Cl | -5 ± 1 | 32 ± 1 | [4+2] cycloaddition |

* * *

# OCCC1CN1

| product | reaction energy (kcal/mol) | barrier (kcal/mol) | kind |
|---|---|---|---|
| C=[NH+][CH-]CCO | 23 ± 1 | 50 ± 1 | ring opening |
| [CH2-]/[NH+]=C/CCO | 24 ± 1 | 50 ± 1 | ring opening |
| C=CCN.C=O | 13 ± 1 | 52 ± 1 | loss of formaldehyde |
| N=CCCCO | -16 ± 1 | 64 ± 2 |  |
| C/N=C/CCO | -13 ± 1 | 68 ± 1 |  |
| NC/C=C/CO | -7 ± 1 | 70 ± 1 |  |
| NC/C=C\CO | -5 ± 1 | 72 ± 1 |  |
| OCCC1[CH-][NH2+]1 | 46 ± 1 | 72 ± 1 | [1,2] hydrogen shift |
| C=NCCCO | -9 ± 1 | 73 ± 1 |  |
| C=CC1CN1.O | 14 ± 1 | 74 ± 1 | loss of water |
| C=CCNCO | -5 ± 1 | 88 ± 2 |  |
| C=O.CC1CN1 | 21 ± 1 | 96 ± 1 | loss of formaldehyde |
| C1CNCOC1 | -18 ± 1 | 97 ± 1 |  |
| C[C@H](O)[C@@H]1CN1 | -3 ± 1 | 101 ± 1 |  |
| C[C@H](O)[C@H]1CN1 | -4 ± 1 | 103 ± 1 |  |

* * *

# C[C@](N)(O)[C@H](N)C(F)F

| product | reaction energy (kcal/mol) | barrier (kcal/mol) | kind |
|---|---|---|---|
| CC(=O)C(N)C(F)F.N | 8 ± 1 | 37 ± 1 | loss of ammonia |
| CC(=N)C(N)C(F)F.O | 12 ± 1 | 55 ± 1 | loss of water |
| C/C(N)=C(\N)C(F)F.O | 16 ± 1 | 62 ± 1 | loss of water |
| CC(N)(O)/C(N)=C/F.F | 16 ± 1 | 68 ± 1 | loss of hydrogen fluoride |
| CC(N)=O.NCC(F)F | -2 ± 1 | 73 ± 1 |  |
| CC(=N)O.NCC(F)F | 9 ± 1 | 94 ± 1 |  |

* * *

# N#CC1CN1

| product | reaction energy (kcal/mol) | barrier (kcal/mol) | kind |
|---|---|---|---|
| C=[NH+][CH-]C#N | 12 ± 1 | 42 ± 1 | ring opening |
| CC(=N)C#N | -19 ± 1 | 66 ± 2 |  |
| N#C[C-]1C[NH2+]1 | 42 ± 1 | 73 ± 1 | [1,2] hydrogen shift |
| C=NCC#N | -9 ± 1 | 73 ± 1 |  |
| C1=NC1.[C-]#[NH+] | 51 ± 1 | 84 ± 1 |  |
| C1=CCNN=1 | 68 ± 1 | 86 ± 2 | [1,3] shift of a group |
| N=C1C2CN12 | 35 ± 1 | 96 ± 1 |  |
| N=C=C1CN1 | 39 ± 1 | 108 ± 1 |  |